Computed reactions, easiest found (electronic energies, gas phase; relative to separate molecules; products apart, ions in contact; closed-shell steps only; ±3 kJ/mol)

From COCC(N)S.NC(F)C1=CN1

| product | barrier (kJ/mol) | reaction energy (kJ/mol) |
|---|---|---|
| COCC(N)S.N[C@H](F)[C@H]1C=N1 | 76 | -144 |

From C=NC1(N)C=C1.CN1CNCO1

| product | barrier (kJ/mol) | reaction energy (kJ/mol) |
|---|---|---|
| C=N[C@]1(N)C[C@H]1[C@@H]1NCON1C | 326 | -213 |

From C[C@]1(N)C(=C=O)C[C@H]1O

| product | barrier (kJ/mol) | reaction energy (kJ/mol) |
|---|---|---|
| C=C(N)C(O)CC=C=O | 181 | -24 |
| C=C(N)C(O)CC#CO | 195 | 100 |
| C=C(C=O)C(C)(N)C=O | 279 | -57 |

From NOC(=O)N=C=CS

| product | barrier (kJ/mol) | reaction energy (kJ/mol) |
|---|---|---|
| NOC(=O)[NH+]=C=C[S-] | 182 | 83 |
| NOc1ncc(S)o1 | 201 | -61 |

From BrC1COSO1.CSC1=CCN1

| product | barrier (kJ/mol) | reaction energy (kJ/mol) |
|---|---|---|
| CSC1=[NH+]CC1SOCC=O.[Br-] | 48 | -76 |

From O=C1OCN=C1Br

| product | barrier (kJ/mol) | reaction energy (kJ/mol) |
|---|---|---|
| C=N[C]Br.O=C=O | 192 | 136 |
| [O-]c1oc[nH+]c1Br | 258 | 88 |
| C=O.N#CC(=O)Br | 332 | 150 |
| O=C/N=C(/Br)C=O | 389 | 89 |